Calculated reactions and barriers (gas phase, no zero-point energy; reactants and products apart; from a machine-learned potential)

C/C=C(Br)/C=C(\C)[NH:1][CH2:2][Cl:3]>>C/C=C(Br)/C=C(\C)[N:1]=[CH2:2].[ClH:3]
broken N1-H4, C2-Cl3; formed Cl3-H4
barrier 32 ± 1 kcal/mol; energy change 19 ± 1 kcal/mol

C/[CH:1]=C(Br)/C=C(/NCCl)[CH3:2]>>C[CH2:1]/C(Br)=C\C(NCCl)=[CH2:2]
broken C2-H3; formed C1-H3
barrier 43 ± 1 kcal/mol; energy change 2 ± 1 kcal/mol

C/[C:2](=C\C(Br)=C\[CH3:1])NCCl>>C[CH:2](/C=C(\Br)C=[CH2:1])NCCl
broken C1-H3; formed C2-H3
barrier 94 ± 1 kcal/mol; energy change 4 ± 1 kcal/mol


C(=C=[CH2:2])=CN=[CH2:3].CP(O)C(S)[PH2:1]>>CP(O)C(S)[PH:1][CH2:2]C#C/C=N\[CH3:3]
broken P1-H4; formed P1-C2, H4-C3
barrier 25 ± 2 kcal/mol; energy change -38 ± 1 kcal/mol

C=N[CH:3]=C=C=[CH2:2].CP(C(P)S)[OH:1]>>C=N[CH2:3]C#C[CH2:2][O:1]P(C)C(P)S
broken O1-H4; formed O1-C2, H4-C3
barrier 56 ± 1 kcal/mol; energy change -16 ± 1 kcal/mol


C[C@@H](N)OC[C@@H:1]([OH:2])[Cl:3]>>CC(N)OC[CH:1]=[O:2].[ClH:3]
broken C1-Cl3, O2-H4; formed Cl3-H4
barrier 35 ± 1 kcal/mol; energy change 13 ± 1 kcal/mol

C[C@H:1]([NH2:2])[O:3]C[C@H](O)Cl>>C[CH:1]=[NH:2].OC(Cl)C[OH:3]
broken C1-O3, N2-H4; formed O3-H4
barrier 45 ± 1 kcal/mol; energy change 16 ± 1 kcal/mol

N[C@H:2]([CH3:1])[O:3]C[C@@H](O)Cl>>N[CH:2]=[CH2:1].OC(Cl)C[OH:3]
broken C1-H4, C2-O3; formed O3-H4
barrier 55 ± 1 kcal/mol; energy change 19 ± 1 kcal/mol

O[C@@H](Cl)CO[C@@H:2]([CH3:1])[NH2:3]>>OC(Cl)CO[CH:2]=[CH2:1].[NH3:3]
broken C1-H4, C2-N3; formed N3-H4
barrier 85 ± 1 kcal/mol; energy change 21 ± 1 kcal/mol

C[C@H](N)O[CH2:1][C@@H:2](Cl)[OH:3]>>CC(N)O[CH3:1].Cl[CH:2]=[O:3]
broken C1-C2, O3-H4; formed C1-H4
barrier 98 ± 1 kcal/mol; energy change 14 ± 1 kcal/mol

O[C@H](Cl)CO[C@H:2]([CH3:1])[NH2:3]>>OC(Cl)CO[CH:2]=[NH:3].[CH4:1]
broken C1-C2, N3-H4; formed C1-H4
barrier 107 ± 1 kcal/mol; energy change 11 ± 1 kcal/mol


C1OSC1=[C:4]=[CH2:3].CCCC(=[NH:1])[OH:2]>>CCCC([NH:1]/[C:4](=C1\COS1)[CH3:3])=[O:2]
broken O2-H5; formed N1-C4, H5-C3
barrier 32 ± 1 kcal/mol; energy change -47 ± 1 kcal/mol

C=[C:3]=C1[CH2:4]O[S:5]1.CCC[C:1](O)=[NH:2]>>C=[C:3]([C-]1[CH:4]2O[S+:5]12)[C:1](O)(CCC)[NH2:2]
broken C4-H6; formed C1-C3, N2-H6, C4-S5
barrier 39 ± 1 kcal/mol; energy change -33 ± 1 kcal/mol

C1OSC1=[C:3]=[CH2:2].CCCC(=N)[OH:1]>>CCCC(=N)[O:1][CH2:2]/[CH:3]=C1\COS1
broken O1-H4; formed O1-C2, H4-C3
barrier 58 ± 1 kcal/mol; energy change -27 ± 1 kcal/mol